Computed reactions and their energies (gas phase, electronic energies; ±0.013 eV)

Reactions of C=C/C(C)=C1\CO1
  CC1=CCCC1=O   reaction energy -2.39 eV